Calculated reaction energies (electronic energies, gas phase; products apart; closed-shell steps only; ±2 kJ/mol)

reactant: CC[SiH2]N(N)CCBr
product: CC[SiH](N)NCCBr
reaction energy: -238 kJ/mol

reactant: CC[SiH2]N(N)CCBr
product: CC[SiH2]NNCCBr
reaction energy: 0 kJ/mol

reactant: CC[SiH2]N(N)CCBr
product: CC[SiH2]/N=C\CBr.N
reaction energy: -38 kJ/mol

reactant: CC[SiH2]N(N)CCBr
product: CC[SiH2][NH+](N)C[CH-]Br
reaction energy: 267 kJ/mol

reactant: CC[SiH2]N(N)CCBr
product: CCN(N)[SiH](Br)CC
reaction energy: -169 kJ/mol

reactant: CC[SiH2]N(N)CCBr
product: C=CBr.CC[SiH2]NN
reaction energy: 93 kJ/mol

reactant: CC[SiH2]N(N)CCBr
product: C=C.NN([SiH3])CCBr
reaction energy: 151 kJ/mol

reactant: CO[C@@](C)(N)[C@H](C)NCCO
product: CC(=N)C(C)NCCO.CO
reaction energy: 72 kJ/mol

reactant: CO[C@@](C)(N)[C@H](C)NCCO
product: C=O.CN[C@@H](C)[C@](C)(N)OC
reaction energy: 93 kJ/mol